Computed reactions, easiest found (electronic energies, gas phase; reactants and products apart)

reaction, reaction energy, barrier (kcal/mol)
FC1N=CCO1.N=C/C(N)=C/Cl>>N=C[C@H](N)[C@@H](Cl)[C@@H]1COC(F)=N1  -16.8 ± 0.8  44.3 ± 0.8
C/C(F)=N\C(C)(C)O>>CC(=N)F.CC(C)=O  5.4 ± 0.6  46.6 ± 0.6
C/C(F)=N\C(C)(C)O>>C=C(F)N=C(C)C.O  20.8 ± 0.6  55.0 ± 0.6
C/C(F)=N\C(C)(C)O>>C=C(C)/N=C(\C)F.O  14.7 ± 0.6  62.4 ± 0.6
C/C(F)=N\C(C)(C)O>>C=C(C)O.CC(=N)F  16.4 ± 0.6  68.9 ± 0.6
C/C(F)=N\C(C)(C)O>>C.CC(=O)/N=C(\C)F  2.3 ± 0.6  84.2 ± 0.6
CCOC.[CH2-][S+](C)C>>COC(C)C.CSC  -55.1 ± 0.6  43.4 ± 0.6
CCOC.[CH2-][S+](C)C>>CO.[CH2-][S+](C)CCC  -6.9 ± 0.6  96.7 ± 0.7
BC1OC=C1CCO>>OCCC1=[BH-]C=[O+]C1  -26.0 ± 0.6  35.7 ± 0.6
BC1OC=C1CCO>>[BH2-]=C1[O+]=CC1CCO  21.9 ± 0.6  38.5 ± 0.6
BC1OC=C1CCO>>OC/C=C1\C=[O+][BH2-]C1  -38.9 ± 0.6  54.7 ± 0.6
BC1OC=C1CCO>>BC1OC=C1C=C.O  7.7 ± 0.6  69.0 ± 0.6
C[Si]1(C)C(=O)CC=C=C1O>>C[Si]1(C)C(=O)C=CCC1=O  -32.8 ± 0.7  36.4 ± 0.7
C[Si]1(C)C(=O)CC=C=C1O>>C[Si]1(C)C(=O)C2=CCC21O  16.9 ± 0.8  46.5 ± 0.7
C[Si]1(C)C(=O)CC=C=C1O>>C[Si]1(C)C(=O)CC=C1C=O  -37.1 ± 0.7  66.1 ± 0.7
C[Si]1(C)C(=O)CC=C=C1O>>C[Si]1(C)C(O)=C=CC=C1O  6.5 ± 0.7  67.7 ± 0.7
C=C(C)C(F)(C(=C)C)C(O)F>>C=C(C)C(F)(C=O)C(=C)C.F  11.8 ± 0.8  49.9 ± 0.8
C=C(C)C(F)(C(=C)C)C(O)F>>C=C1CC(C)(C)[C@]1(F)[C@@H](O)F  1.9 ± 0.8  62.8 ± 2.2
C=C(C)C(F)(C(=C)C)C(O)F>>C=C(C)/C(=C(\C)CF)C(O)F  2.3 ± 0.8  67.2 ± 0.8
C=C(C)C(F)(C(=C)C)C(O)F>>C=C=C.CC(C)=C(F)C(O)F  37.5 ± 0.8  71.5 ± 0.8
C=C(C)C(F)(C(=C)C)C(O)F>>C#CC.CC(C)=C(F)C(O)F  36.1 ± 0.8  74.9 ± 0.8
C=C(C)C(F)(C(=C)C)C(O)F>>C=C(C)C(F)C(=C)C.O=CF  7.7 ± 0.8  90.3 ± 0.8